Lowest calculated barriers found (electronic energies, gas phase; from a machine-learned potential, ±0.3 kcal/mol)

Reactions of C=[N+](C)[O-]

| product | reaction energy (kcal/mol) | barrier (kcal/mol) |
|---|---|---|
| [CH]N(C)O | 28.9 | 52.6 |
| C=[N+]([CH2-])O | 33.5 | 55.4 |
| C=NOC | -1.8 | 75.4 |